Computed reactions, easiest found (gas phase, electronic energies; products apart; machine-learned potential, ±2 kJ/mol)

reactant: O=C[C@@H](O)[C@H](O)CCl
product: O/C=C/O.O=CCCl
barrier: 184 kJ/mol
reaction energy: +141 kJ/mol

reactant: O=C[C@@H](O)[C@H](O)CCl
product: O[C@H](CCl)[C@@H]1O[C@H]1O
barrier: 241 kJ/mol
reaction energy: +81 kJ/mol

reactant: O=C[C@@H](O)[C@H](O)CCl
product: O[C@@H]1[C@@H](O)O[C@@H]1CCl
barrier: 250 kJ/mol
reaction energy: +59 kJ/mol

reactant: O=C[C@@H](O)[C@H](O)CCl
product: C=C(O)C(O)C=O.Cl
barrier: 283 kJ/mol
reaction energy: +69 kJ/mol

reactant: O=C[C@@H](O)[C@H](O)CCl
product: O.O=CC(O)/C=C/Cl
barrier: 320 kJ/mol
reaction energy: +84 kJ/mol

reactant: O=C[C@@H](O)[C@H](O)CCl
product: CCl.O=CC(O)C=O
barrier: 407 kJ/mol
reaction energy: +82 kJ/mol

reactant: O=C[C@@H](O)[C@H](O)CCl
product: O=CC=O.OCCCl
barrier: 441 kJ/mol
reaction energy: +104 kJ/mol

reactant: O=C[C@@H](O)[C@H](O)CCl
product: C=O.O=CC(O)CCl
barrier: 449 kJ/mol
reaction energy: +102 kJ/mol